Loss of hydrogen bromide: 25 computed examples (gas phase, electronic energies; closed-shell steps only)

(barrier; eV)
CC(=O)CCC(Br)C1CC1 → Br.CC(=O)CCC=C1CC1: 2.88 ± 0.09
SC(Br)CCCl → Br.S=CCCCl: 1.75 ± 0.02
CCCCBr → Br.C=CCC: 2.50 ± 0.02
C[Si](C)(C)C(Br)CCC(F)(F)F → Br.C[Si](C)(C)/C=C/CC(F)(F)F: 2.36 ± 0.04
CSCCCBr → Br.C=CCSC: 2.68 ± 0.02
CCC(Br)OC(F)(F)F → Br.CCC(=O)C(F)(F)F: 5.00 ± 0.09
CCC(Br)CCCCl → Br.C/C=C/CCCCl: 2.19 ± 0.03
CCC(Br)C1CC1 → Br.C/C=C/C1CC1: 1.99 ± 0.02
CCC(F)Br → Br.C/C=C/F: 2.40 ± 0.02
CCC([SiH3])Br → Br.C/C=C/[SiH3]: 2.29 ± 0.02
CCC(O)Br → Br.C/C=C/O: 1.79 ± 0.02
OB(O)CCCBr → Br.OB(O)C1CC1: 2.91 ± 0.02
COCCC(Br)B(O)O → Br.COC/C=C/B(O)O: 2.36 ± 0.03
CCCCC(F)Br → Br.CCC/C=C/F: 2.39 ± 0.02
CSCCC(Br)CC(C)=O → Br.CSCC/C=C\C(C)=O: 2.20 ± 0.03
CC(C)CCC(Br)CF → Br.CC(C)C/C=C/CF: 2.60 ± 0.03
C[Si](C)(C)CCC(F)Br → Br.C[Si](C)(C)C/C=C/F: 2.35 ± 0.03
C=CCCC(Br)C=C → Br.C=C=CCCC=C: 2.65 ± 0.10
C[Si](C)(C)CCCBr → Br.C=CC[Si](C)(C)C: 2.52 ± 0.03
CCC(Br)COCO → Br.CC/C=C/OCO: 2.36 ± 0.02
SCCCBr → Br.C1CSC1: 2.81 ± 0.02
FCCCC(Br)C(F)(F)F → Br.FCC/C=C\C(F)(F)F: 2.84 ± 0.03
[SiH3]CCC(Br)c1ccco1 → Br.[SiH3]C/C=C/c1ccco1: 1.91 ± 0.03
FC(F)CCC(S)Br → Br.FC(F)C/C=C/S: 1.92 ± 0.02
CC(Br)CCBr → Br.C=CCCBr: 2.44 ± 0.02